Calculated reaction energies (electronic energies, gas phase; reactants and products apart; ±0.5 kcal/mol)

CO[CH:2]1O[CH2:1]1.O[BH2:3] → C/[O+]=[CH:2]\O[CH2:1][BH2-:3]O (two become one): broken C1-C2; formed C1-B3; ΔE = 7.6 kcal/mol

B[OH:3].CO[CH:2]1C[O:1]1 → B[O:3][CH:2](C[OH:1])OC (two become one): broken O1-C2, O3-H4; formed O1-H4, C2-O3; ΔE = -28.8 kcal/mol

COC1[CH2:1][O:2]1.O[BH2:3] → COC([CH3:1])[O:2][BH:3]O (two become one): broken C1-O2, B3-H4; formed C1-H4, O2-B3; ΔE = -81.7 kcal/mol

CO[CH:1]1CO1.O[BH2:2] → CO[C:1]1([BH:2]O)CO1.[H:3][H:4] (exchange): broken C1-H3, B2-H4; formed C1-B2, H3-H4; ΔE = 3.5 kcal/mol

C1OC1[O:1][CH3:2].O[BH2:3] → O[BH:3][O:1]C1CO1.[CH4:2] (exchange): broken O1-C2, B3-H4; formed O1-B3, C2-H4; ΔE = -54.0 kcal/mol


OCC[CH:2]1C[O:1]1.[FH:3] → OCC[CH:2](C[OH:1])[F:3] (two become one): broken O1-C2, F3-H4; formed O1-H4, C2-F3; ΔE = -25.0 kcal/mol

OCCC1[CH2:1][O:2]1.[FH:3] → OCCC([CH2:1][F:3])[OH:2] (two become one): broken C1-O2, F3-H4; formed C1-F3, O2-H4; ΔE = -23.6 kcal/mol

C1OC1C[CH2:1][OH:2].[FH:3] → C1OC1C[CH2:1][F:3].[OH2:2] (exchange): broken C1-O2, F3-H4; formed C1-F3, O2-H4; ΔE = 0.1 kcal/mol

OCC[CH:2]1O[CH2:1]1.[FH:3] → OCC[CH:2](O[CH3:1])[F:3] (two become one): broken C1-C2, F3-H4; formed C1-H4, C2-F3; ΔE = -22.4 kcal/mol


C1OC1[SiH3:1].N[OH:2] → N[O:2][SiH2:1]C1CO1.[H:3][H:4] (exchange): broken Si1-H3, O2-H4; formed Si1-O2, H3-H4; ΔE = -17.0 kcal/mol

C1OC1[SiH3:1].O[NH2:2] → O[NH:2][SiH2:1]C1CO1.[H:3][H:4] (exchange): broken Si1-H3, N2-H4; formed Si1-N2, H3-H4; ΔE = -4.5 kcal/mol

N[OH:3].[SiH3]C1[O:1][CH2:2]1 → N[O:3][CH2:2]C([SiH3])[OH:1] (two become one): broken O1-C2, O3-H4; formed O1-H4, C2-O3; ΔE = -28.4 kcal/mol